Loss of hydrogen bromide, calculated barrier and reaction energy (gas phase, no zero-point energy; products apart; closed-shell steps only; machine-learned potential, ±0.02 eV)

(barrier, reaction energy; eV)
CC(C)N(C)C(C)Br>>Br.C=CN(C)C(C)C  0.94  +1.01
CCC1(Br)ON1C>>Br.C/C=C1/ON1C  1.81  +1.24
CC(CC(=O)Br)ON>>Br.CC(C=C=O)ON  1.91  +1.27
CC[C@@H](C)[C@@H](N)C(C)(C)Br>>Br.CCC(C)C(N)=C(C)C  2.01  +0.65
COCC(C)(Br)[SiH2]C>>Br.C=C(COC)[SiH2]C  2.27  +0.96
FC(Br)CCl>>Br.F/C=C\Cl  2.68  +0.98